Computed reactions and barriers (gas phase, electronic energies; products apart, ions in contact; closed-shell steps only; machine-learned potential, ±0.6 kcal/mol)

CC(Cl)(CN)[N:2]([CH3:1])[OH:3]>>CC(Cl)(CN)[N:2]=[CH2:1].[OH2:3]
broken C1–H4, N2–O3; formed O3–H4
Ea = 59 kcal/mol   reaction energy -23 kcal/mol

C[N:1](O)[C:2](CN)([CH3:3])[Cl:4]>>C[NH+:1](O)[C:2](CN)=[CH2:3].[Cl-:4]
broken C2–Cl4, C3–H5; formed N1–H5
Ea = 72 kcal/mol   reaction energy 24 kcal/mol

C[N:1]([OH:2])[C:3](C)(Cl)CN>>C[CH:3](Cl)CN.C[N:1]=[O:2]
broken N1–C3, O2–H4; formed C3–H4
Ea = 107 kcal/mol   reaction energy 24 kcal/mol

C=C1CC=[C:1]=C[N:2]1[S:3][CH3:4]>>C=C1CC=[CH:1]C=[N:2]1.[S:3]=[CH2:4]
broken N2–S3, C4–H5; formed C1–H5
Ea = 38 kcal/mol   reaction energy -24 kcal/mol

C=[C:1]1[CH2:2][CH:3]=C=C[N:4]1SC>>C=[C:1]=[CH2:2].CS/[N:4]=C/C#[CH:3]
broken C1–N4, C2–C3
Ea = 59 kcal/mol   reaction energy 28 kcal/mol

CN[C@H]([C@@H](Cl)[C:2](C)=[O:3])[NH2:1]>>CN[C@@H]1[C@@H](Cl)[C@:2](C)([OH:3])[NH:1]1
broken N1–H4; formed N1–C2, O3–H4
Ea = 53 kcal/mol   reaction energy 14 kcal/mol

CN[C@@H:1]([NH2:2])[C@@H:3](Cl)C(C)=O>>CN/[CH:1]=[C:3](\Cl)C(C)=O.[NH3:2]
broken C1–N2, C3–H4; formed N2–H4
Ea = 54 kcal/mol   reaction energy 7 kcal/mol

CC(=O)[C@H](Cl)[C@@H:2]([NH:1]C)[NH2:3]>>CC(=O)C(Cl)[CH:2]=[NH:3].C[NH2:1]
broken N1–C2, N3–H4; formed N1–H4
Ea = 58 kcal/mol   reaction energy 21 kcal/mol

CC(=O)[C@H](Cl)[C@@H:2]([NH:1]C)[NH2:3]>>CC(=O)C(Cl)/[CH:2]=[N:1]/C.[NH3:3]
broken N1–H4, C2–N3; formed N3–H4
Ea = 60 kcal/mol   reaction energy 14 kcal/mol

CN[C@@H](N)[C@@H](Cl)C([CH3:1])=[O:2]>>CN[C@@H](N)[C@@H](Cl)C(=[CH2:1])[OH:2]
broken C1–H3; formed O2–H3
Ea = 72 kcal/mol   reaction energy 7 kcal/mol